Loss of ethane, calculated (electronic energies, gas phase; products apart; closed-shell steps only)

(reaction energy, barrier; kcal/mol)
- CC/N=C/C(C)(N)CC → CC.CC/N=C/C(C)=N: 14.3 ± 0.6, 100.7 ± 0.6
- CCC(O)O/C(C)=C(/C)Cl → C/C(Cl)=C(\C)OC=O.CC: 4.0 ± 0.7, 85.9 ± 0.7
- CCO/C=C(\P)CF → CC.O=CC(=P)CF: 4.4 ± 0.6, 61.3 ± 0.6
- CCC(=N)C1CCC1 → CC.N#CC1CCC1: 5.8 ± 0.6, 91.0 ± 0.6
- CCC(N)/C=C/SC → CC.CS/C=C/C=N: 11.7 ± 0.6, 103.3 ± 0.6
- CCC(N)(OC)OC → CC.COC(=N)OC: 8.5 ± 0.6, 98.9 ± 0.6
- CCC(C)=N → CC.CC#N: 5.2 ± 0.4, 100.4 ± 0.4
- CCO[C@H](O)[C@H](C)CC → CC.CCC(C)C(=O)O: -14.0 ± 0.4, 91.2 ± 2.0
- CCC(=N)Cc1ccncc1 → CC.N#CCc1ccncc1: 7.3 ± 0.8, 101.0 ± 0.8
- CCC=N → C#N.CC: 8.5 ± 0.3, 102.3 ± 0.3